Easiest reactions found, calculated (gas phase, electronic energies; relative to separate molecules; products apart, ions in contact; closed-shell steps only)

Reactions of CC#CCN.CS
→ CS/C(C)=C/CN: Ea = 49.4 ± 0.5 kcal/mol, ΔE -32.8 ± 0.5 kcal/mol  (addition)

---

Reactions of CP(C)CN.S
→ CN.CP(C)S: Ea = 69.2 ± 0.5 kcal/mol, ΔE -10.0 ± 0.4 kcal/mol
→ C.CP(S)CN: Ea = 69.4 ± 0.4 kcal/mol, ΔE -12.1 ± 0.4 kcal/mol

---

Reactions of CC#CCN.[SiH4]
→ C/C=C(\[SiH3])CN: Ea = 39.1 ± 0.4 kcal/mol, ΔE -40.5 ± 0.4 kcal/mol  (addition)
→ CC#CCN[SiH3].[H][H]: Ea = 41.9 ± 0.4 kcal/mol, ΔE -4.9 ± 0.4 kcal/mol

---

Reactions of C=CC/C=C/C=O.S
→ C=CCC(S)/C=C\O: Ea = 21.0 ± 0.6 kcal/mol, ΔE -10.8 ± 0.6 kcal/mol  (addition)
→ C=CC/C=C/C(O)S: Ea = 33.5 ± 0.6 kcal/mol, ΔE -7.8 ± 0.6 kcal/mol  (addition)
→ CC(S)C/C=C/C=O: Ea = 48.1 ± 0.6 kcal/mol, ΔE -22.3 ± 0.6 kcal/mol  (addition)
→ C=CCC=C.O=CS: Ea = 65.3 ± 0.6 kcal/mol, ΔE 2.7 ± 0.6 kcal/mol

---

Reactions of NC#CN=S
→ N[C]C1=NS1: Ea = 16.9 ± 2.0 kcal/mol, ΔE 8.9 ± 2.0 kcal/mol  (ring closure (ring of 3))
→ N#CC(N)=S: Ea = 42.3 ± 2.0 kcal/mol, ΔE -67.2 ± 2.0 kcal/mol  ([1,3] shift of a group)

---

Reactions of Br.C=CC/C=C/C=O
→ CC(Br)C/C=C/C=O: Ea = 30.5 ± 0.6 kcal/mol, ΔE -23.6 ± 0.6 kcal/mol  (addition)
→ O=C/C=C/CCCBr: Ea = 38.9 ± 0.6 kcal/mol, ΔE -21.5 ± 0.6 kcal/mol  (addition)
→ C=CCCC(Br)C=O: Ea = 40.5 ± 0.6 kcal/mol, ΔE -17.2 ± 0.6 kcal/mol  (addition)

---

Reactions of C=CN(C)CC.PN1CNC1
→ CCN(C)CCPN1CNC1: Ea = 38.9 ± 0.8 kcal/mol, ΔE -21.2 ± 0.8 kcal/mol  (addition)

---

Reactions of C#[N+][O-].CSCN
→ CSCN/C=N\O: Ea = 19.5 ± 0.5 kcal/mol, ΔE -32.2 ± 0.5 kcal/mol  (addition)
→ C#N.CS(=O)CN: Ea = 45.1 ± 0.5 kcal/mol, ΔE -37.1 ± 0.5 kcal/mol  (substitution at oxygen)

---

Reactions of CN.O=[O+][O-]
→ C=[NH2+].[O-]OO: Ea = 15.3 ± 2.0 kcal/mol, ΔE 6.9 ± 2.0 kcal/mol  (hydrogen transfer between molecules)
→ CNOOO: Ea = 17.0 ± 0.3 kcal/mol, ΔE -20.1 ± 0.3 kcal/mol  (addition)

---

Reactions of C=CC(=C)OC.CP(C)CN
→ C=C(CCNCP(C)C)OC: Ea = 47.0 ± 0.8 kcal/mol, ΔE -16.3 ± 0.8 kcal/mol  (addition)

---

Reactions of C=C/C=C\C=O.CO
→ C=C/C=C\C(O)OC: Ea = 33.9 ± 0.3 kcal/mol, ΔE -11.1 ± 0.3 kcal/mol  (addition)
→ C=CC(CC=O)OC: Ea = 44.0 ± 0.4 kcal/mol, ΔE -12.0 ± 0.3 kcal/mol  (addition)
→ C=CC(/C=C\O)CO: Ea = 50.9 ± 0.4 kcal/mol, ΔE -12.8 ± 0.4 kcal/mol  (addition)
→ O=CC/C=C\CCO: Ea = 51.9 ± 2.0 kcal/mol, ΔE -23.3 ± 0.3 kcal/mol  (addition)
→ C=CC/C=C\OCO: Ea = 52.6 ± 0.4 kcal/mol, ΔE -9.0 ± 0.3 kcal/mol  (addition)

---

Reactions of CP(C)/C=C/C=O.c1c[nH]cn1
→ CP(C)[C@H]1C=CO[C@H]2NC=N[C@@H]12: Ea = 28.1 ± 0.8 kcal/mol, ΔE -7.6 ± 0.8 kcal/mol  ([4+2] cycloaddition)
→ CP(C)/C=C/[C@H](O)[C@H]1C=NC=N1: Ea = 38.9 ± 0.9 kcal/mol, ΔE 4.8 ± 0.8 kcal/mol  (addition)
→ CP(C)C[C@H](C=O)[C@@H]1N=C=CN1: Ea = 94.0 ± 1.0 kcal/mol, ΔE 57.0 ± 0.9 kcal/mol  (addition)